Computed reactions, easiest found (gas phase, electronic energies; relative to separate molecules; machine-learned potential)

Start: C=CC(=C)C.CSC(=O)CC1CC1
- CSC1(CC2CC2)CC=C(C)CO1: barrier 165 ± 4 kJ/mol   reaction energy -41 ± 4 kJ/mol  ([4+2] cycloaddition)
- CSC(=O)C(CC=C(C)C)C1CC1: barrier 184 ± 9 kJ/mol   reaction energy -100 ± 4 kJ/mol  (addition)